Calculated relative energies of isomers, kcal/mol (gas phase, no zero-point energy; best shapes found; machine-learned potential, ±0.6 kcal/mol)

| isomer | energy |
|---|---|
| CCNC(=O)C=O | 0.0 |
| CC/N=C(/O)C=O | 17.7 |
| CC/N=C1/OC1O | 44.4 |

| isomer | energy |
|---|---|
| CCCC/C(F)=C/N | 0.0 |
| C/C=C\C(C)(F)CN | 2.2 |
| CC/C(C)=C(\F)CN | 2.6 |
| CC/C=C(\F)CCN | 3.4 |
| C=C(CC)C(F)CN | 4.5 |
| CC[C@H]1C[C@]1(F)CN | 10.7 |

| isomer | energy |
|---|---|
| NC1=N/C(=N/O)CC1 | 0.0 |
| NC1CCC(N=O)=N1 | 33.2 |
| C=C(N=O)/N=C(\C)N | 34.9 |
| CC/C(N=O)=N\C=N | 48.2 |
| NC1CCN([O-])C#[N+]1 | 70.8 |

| isomer | energy |
|---|---|
| NCCC(=O)OC(N)N | 0.0 |
| N=CCC(O)OC(N)N | 21.4 |
| NC(N)OC1CCNO1 | 49.3 |

| isomer | energy |
|---|---|
| FC1=NCCC1(S)Br | 0.0 |
| FC1(Br)C=CCN1S | 13.3 |
| FC1=[N+]([S-])CCC1Br | 15.3 |
| FC1=C(Br)CCN1S | 22.7 |
| FC1=[N+](S)[CH-]CC1Br | 52.5 |

| isomer | energy |
|---|---|
| C=C(C)N(C=O)SCOC | 0.0 |
| C=C1COCN1SCOC | 17.3 |
| C=C(C=O)N(C)SCOC | 17.9 |
| C=C1[CH-]OC[NH+]1SCOC | 88.4 |

| isomer | energy |
|---|---|
| F/C(Br)=C\[C@]12CCS[C@H]1C2 | 0.0 |
| FC(Br)=C=C1CCSCC1 | 5.9 |
| CC1SCCC1=C=C(F)Br | 7.8 |
| C=CC(=C=C(F)Br)CCS | 24.4 |
| CCC(=C=C(F)Br)CC=S | 24.6 |

| isomer | energy |
|---|---|
| CC/C(C)=N/CC#N | 0.0 |
| C=C(CC)C(N)C#N | 2.7 |
| CC[C@]1(C)N[C@H]1C#N | 8.9 |
| C=C(CC)NC=C=N | 31.5 |

| isomer | energy |
|---|---|
| CC1CCCC1=N | 0.0 |
| CC1=NCCCC1 | 1.1 |
| CC1=CCCC1N | 6.0 |
| CC1(N)C=CCC1 | 6.7 |
| C=C1CCCC1N | 9.6 |
| C[C@]12CCC[C@H]1N2 | 15.0 |
| CC1=[NH+][CH-]CCC1 | 37.0 |

| isomer | energy |
|---|---|
| CN/C(N)=C(\CN)CS | 0.0 |
| C=C(CN)C(N)(S)NC | 7.7 |
| CN[C@](N)(S)[C@@]1(C)CN1 | 12.0 |
| C=C(CN)C(N)([S-])[NH2+]C | 14.4 |